Isomers by computed energy, kJ/mol (electronic energies, gas phase; best shapes found; machine-learned potential, ±2 kJ/mol)

CC1(CN)CC[SiH2]C1  0
C=CC(C)(C)CN[SiH3]  42
CC1(C[SiH3])CCNC1  49
C[C@@H]1[SiH2]C[C@]1(C)CN  75
C=CC(C)(CN)C[SiH3]  100
C[C@@H]1NC[C@@]1(C)C[SiH3]  119
C[C@@H]1NC[C@]1(C)C[SiH3]  120

CC1=C(Cl)C=CCN1  0
C=C1NCCC=C1Cl  3
C[C-]1[NH+]=CCC=C1Cl  96
C=CC(Cl)C(=C)N=C  105
C=C1[NH2+]CC=C[C-]1Cl  194
ClC1=C2CC1CCN2  258